Loss of hydrogen cyanide, calculated (electronic energies, gas phase; products apart; closed-shell steps only; machine-learned potential)

reaction energy, barrier in kcal/mol
C=NC/N=C/[SiH2]O | C#N.C=NC[SiH2]O | +1 ± 1 | 39 ± 1
C[C@]1(O)N=CO[C@@H]1F | C#N.CC(O)(F)C=O | +19 ± 1 | 68 ± 1
C=NC/C(CSC)=C(/C)C#N | C#N.C=C(CSC)C(C)C#N | +4 ± 1 | 50 ± 1
C=NOC/N=C/CO | C#N.OC/C=N/CO | -24 ± 1 | 60 ± 1
C/N=C1\COCC1(Cl)C=N | C#N.CNC1=C(Cl)COC1 | +12 ± 1 | 38 ± 1
N#CC(O)(Cl)N=O | C#N.O=NC(=O)Cl | +10 ± 2 | 78 ± 1
CCC1(CC=N)CO1 | C#N.CCC1(C)CO1 | +8 ± 1 | 101 ± 1
C[C@H]1CC[C@@H](OC#N)C1 | C#N.CC1CCC(=O)C1 | -1 ± 1 | 82 ± 2